CC([SiH3])Cl with 6 partners: lowest calculated barriers found (gas phase, no zero-point energy; reactants and products apart; machine-learned potential)

| partner | products | barrier (kcal/mol) | reaction energy (kcal/mol) |
|---|---|---|---|
| acetic acid | C[C@H](O)O[SiH2][C@H](C)Cl | 34.7 ± 0.6 | -27.4 ± 0.6 |
| 1-methoxybutadiene | COC/C=C\C[SiH2]C(C)Cl | 33.1 ± 0.7 | -23.1 ± 0.7 |
| 1,3-butadiene | C=C[C@H](C)[C@@](C)([SiH3])Cl | 46.8 ± 2.1 | -21.6 ± 0.6 |
| furan | C[C@H](Cl)[SiH2][C@H]1C=CCO1 | 36.9 ± 0.6 | -6.9 ± 0.6 |
| vinyl alcohol | CC(Cl)[SiH2]CCO | 49.8 ± 0.5 | -27.9 ± 0.5 |
| methylborane | BCC([SiH3])Cl.C | 31.0 ± 0.4 | -1.0 ± 0.4 |